Calculated start, saddle point and product (electronic energies, gas phase; ±1.4 kcal/mol)

CC(C)(N=N)SN=S → CC(C)=NNSN=S ([3,3] sigmatropic shift)

Start (Å)
C -1.19 0.31 -0.31
C 0.28 0.21 0.05
C 0.89 1.57 0.33
N 0.65 -0.64 1.22
N -0.19 -1.42 1.69
S 1.30 -0.45 -1.33
N 0.89 -1.95 -1.77
S -0.26 -2.90 -1.21
H -1.30 1.01 -1.13
H -1.63 -0.63 -0.61
H -1.75 0.71 0.55
H 1.94 1.47 0.61
H 0.35 2.03 1.16
H 0.81 2.22 -0.54
H -1.09 -1.39 1.18

Saddle point (Å), 15.6 kcal/mol above the start
C -1.26 0.55 -0.22
C 0.21 0.26 0.02
C 0.99 1.51 0.37
N 0.57 -0.81 0.93
N -0.30 -1.80 0.94
S 1.09 -0.43 -1.45
N 1.03 -2.08 -1.45
S 0.02 -2.94 -0.58
H -1.36 1.40 -0.89
H -1.79 -0.28 -0.67
H -1.74 0.81 0.73
H 2.00 1.25 0.65
H 0.50 2.00 1.22
H 1.01 2.22 -0.46
H -1.26 -1.51 0.73

Product (Å), -10.6 kcal/mol from the start
C -1.32 0.79 0.22
C 0.06 0.37 0.62
C 0.94 1.35 1.31
N 0.54 -0.80 0.39
N -0.32 -1.72 -0.21
S 0.85 -0.84 -2.97
N 1.08 -2.33 -2.44
S 0.50 -2.91 -1.04
H -1.43 0.76 -0.87
H -2.08 0.14 0.65
H -1.52 1.81 0.55
H 1.92 0.91 1.50
H 0.50 1.67 2.25
H 1.06 2.25 0.69
H -1.07 -1.31 -0.77

Bond lengths, start to saddle to product (Å; atoms in order): C2–S6 1.83, 1.85, 3.86; N5–S8 3.26, 1.92, 1.67


OC/C=C\C=N\C1CCC1 → C(=C/C1CO1)/NC1CCC1

Start (Å)
C -1.32 -0.51 2.81
C -0.02 -0.40 2.46
C 0.49 0.06 1.17
N -0.18 0.01 0.09
C -2.49 -0.19 1.92
O -2.64 -1.11 0.86
C 0.43 0.53 -1.12
C 0.47 -0.41 -2.34
C 1.77 0.30 -2.75
C 1.95 0.74 -1.28
H -1.53 -0.86 3.81
H 0.73 -0.63 3.20
H 1.51 0.45 1.18
H -2.37 0.83 1.53
H -3.41 -0.22 2.49
H -1.87 -0.94 0.29
H -0.11 1.44 -1.39
H -0.38 -0.39 -3.02
H 0.66 -1.43 -2.02
H 1.57 1.16 -3.40
H 2.56 -0.30 -3.20
H 2.37 1.72 -1.07
H 2.51 -0.02 -0.73

Saddle point (Å), 33.0 kcal/mol above the start
C -1.36 -0.71 2.69
C -0.03 -0.84 2.31
C 0.51 -0.34 1.13
N -0.26 0.05 0.12
C -2.31 0.27 2.14
O -2.58 -0.62 1.10
C 0.23 0.44 -1.18
C 0.66 -0.63 -2.20
C 1.69 0.39 -2.73
C 1.60 1.10 -1.36
H -1.74 -1.39 3.43
H 0.61 -1.48 2.90
H 1.58 -0.36 0.97
H -1.87 1.22 1.83
H -3.17 0.46 2.79
H -1.28 -0.19 0.26
H -0.54 1.07 -1.63
H -0.09 -1.02 -2.88
H 1.16 -1.46 -1.69
H 1.27 1.01 -3.52
H 2.66 0.02 -3.04
H 1.65 2.19 -1.32
H 2.34 0.69 -0.67

Product (Å), 15.4 kcal/mol from the start
C -1.52 -0.92 2.52
C -0.12 -0.95 2.08
C 0.38 -0.39 0.96
N -0.33 0.32 0.01
C -2.29 0.32 2.64
O -2.54 -0.57 1.55
C 0.21 0.51 -1.31
C 0.77 -0.67 -2.15
C 1.81 0.33 -2.72
C 1.56 1.23 -1.49
H -1.83 -1.74 3.16
H 0.58 -1.46 2.73
H 1.44 -0.46 0.77
H -1.81 1.25 2.36
H -3.10 0.39 3.36
H -1.33 0.18 0.07
H -0.55 1.03 -1.89
H 0.09 -1.17 -2.84
H 1.25 -1.40 -1.50
H 1.45 0.80 -3.64
H 2.82 -0.04 -2.89
H 1.55 2.31 -1.62
H 2.25 0.97 -0.69

Bond lengths, start to saddle to product (Å; atoms in order): O6–H16 0.97, 1.61, 2.06; C1–O6 2.43, 2.01, 1.44; N4–H16 1.95, 1.06, 1.01